[R]C(N)(O)CC (loss of water): calculated barriers for 5 substituents R (gas phase, electronic energies; lowest routes found)

R = fluoromethyl: CCC(N)(O)CF → CCC(=N)CF.O

barrier, kJ/mol
CCC(N)(O)C1CC1 → CCC(=N)C1CC1.O: 214 ± 2
CCC(N)(O)c1ccc(OC)cc1 → CCC(=N)c1ccc(OC)cc1.O: 218 ± 4
CCC(N)O → CCC=N.O: 227 ± 1
CCC(N)(O)CF → CCC(=N)CF.O: 229 ± 2
CCC(N)(O)c1ccc(C(F)(F)F)cc1 → CCC(=N)c1ccc(C(F)(F)F)cc1.O: 230 ± 4